Calculated reactions, lowest barriers found (gas phase, electronic energies; reactants and products apart; closed-shell steps only; from a machine-learned potential)

# C=C1CCC1(Cl)SC
1. C=S.CC1=C(Cl)CC1; barrier 2.03 ± 0.02 eV, ΔE = 1.19 ± 0.02 eV
2. CS[C@@]1(Cl)C[C@@H]2C[C@@H]21; barrier 3.41 ± 0.09 eV, ΔE = 0.33 ± 0.02 eV

---

# C=C(C=O)CC(C)=C=C=N
1. C[C@@]12C[C@]1(C=O)CC2=C=N; barrier 1.17 ± 0.03 eV, ΔE = 0.07 ± 0.03 eV

---

# C=C1OC1/N=C/C
1. C=C1C=NC(C)O1; barrier 0.78 ± 0.02 eV, ΔE = -1.66 ± 0.02 eV
2. C=C/N=C/C(=C)O; barrier 2.76 ± 0.02 eV, ΔE = -1.14 ± 0.02 eV
3. C=CNC1OC1=C; barrier 3.03 ± 0.02 eV, ΔE = 0.14 ± 0.02 eV

---

# C/C(Cl)=C(/[O-])CC#N
1. C/C(CC#N)=C(/[O-])Cl; barrier 1.89 ± 0.02 eV, ΔE = -0.66 ± 0.02 eV
2. CC(Cl)/C([O-])=C/C#N; barrier 1.99 ± 0.02 eV, ΔE = -0.72 ± 0.02 eV
3. [C-]#[N+]C/C([O-])=C(\C)Cl; barrier 2.69 ± 0.03 eV, ΔE = 1.04 ± 0.02 eV

---

# C=N[Si](C)(C)Cl.S/C=N/C1=CS1
1. C[Si](C)(Cl)N1C[C@@H](S)N=C2S[C@H]21; barrier 1.03 ± 0.04 eV, ΔE = -1.83 ± 0.04 eV
2. C=N[Si@@](C)(Cl)C[C@@H]1S/C1=N\CS; barrier 3.03 ± 0.04 eV, ΔE = -1.87 ± 0.04 eV

---

# CO[C@@H]1S[C@@]1(C)N
1. COC([S-])C(C)=[NH2+]; barrier 0.88 ± 0.02 eV, ΔE = 0.67 ± 0.02 eV

---

# F/C(Cl)=C1\C[C@@H]2C[C@]12S
1. C=CCC(S)=C=C(F)Cl; barrier 1.51 ± 0.03 eV, ΔE = 0.20 ± 0.03 eV
2. F[C@@H](Cl)[C@@]12C[C@@H]1CC2=S; barrier 1.99 ± 0.03 eV, ΔE = -0.44 ± 0.03 eV
3. F/C(Cl)=C1\CCCC1=S; barrier 2.28 ± 0.03 eV, ΔE = -1.53 ± 0.03 eV
4. CC1C/C(=C(\F)Cl)C1=S; barrier 2.59 ± 0.03 eV, ΔE = -0.73 ± 0.03 eV
5. FC1=C(Cl)[C@@]2(S)C[C@H]2C1; barrier 4.29 ± 0.03 eV, ΔE = -1.06 ± 0.03 eV

---

# CC/C(Cl)=C/N
1. CC=C=CN.Cl; barrier 2.84 ± 0.02 eV, ΔE = 1.53 ± 0.02 eV

---

# C[C@@H](S)[C@@](F)(CCl)C1=CC1
1. C/C(S)=C(/CCl)C1=CC1.F; barrier 2.52 ± 0.03 eV, ΔE = 0.28 ± 0.03 eV
2. CC(S)/C(=C/Cl)C1=CC1.F; barrier 2.57 ± 0.03 eV, ΔE = 0.47 ± 0.03 eV

---

# CC/C=C\F.CCc1ncco1
1. CC[C@@H]1[C@@H]2C=N[C@@](CC)(O2)[C@@H]1F; barrier 1.12 ± 0.04 eV, ΔE = -0.54 ± 0.04 eV
2. CCCC(F)c1cnc(CC)o1; barrier 3.99 ± 0.04 eV, ΔE = -1.17 ± 0.04 eV
3. CCc1ncc(C(CC)CF)o1; barrier 4.20 ± 0.04 eV, ΔE = -1.17 ± 0.04 eV

---

# C=CC(N)C/C=C/C
1. C=CC(C)C/C=C\N; barrier 1.60 ± 0.03 eV, ΔE = -0.12 ± 0.02 eV
2. C=CC(C)C/C=C/N; barrier 1.62 ± 0.02 eV, ΔE = -0.10 ± 0.02 eV
3. C=CC=N.C=CCC; barrier 2.20 ± 0.02 eV, ΔE = 0.77 ± 0.02 eV
4. C[C@@H]1C[C@@H]2[C@H]1C[C@@H]2N; barrier 2.48 ± 0.09 eV, ΔE = 0.37 ± 0.02 eV
5. C[C@@H]1C=C[C@H](N)CC1; barrier 2.97 ± 0.02 eV, ΔE = -0.92 ± 0.02 eV
6. C/C=C1\CCC(N)C1; barrier 4.74 ± 0.02 eV, ΔE = -0.77 ± 0.02 eV

---

# CC1=CNN=CCC1(C)C
1. CC1(C)C[C@@H]2[N-][NH+]=C[C@@]21C; barrier 1.62 ± 0.03 eV, ΔE = 1.02 ± 0.03 eV
2. CC1(C)CC=NN2CC21C; barrier 3.31 ± 0.03 eV, ΔE = 0.61 ± 0.03 eV
3. CC1=CNN[C]CC1(C)C; barrier 3.47 ± 0.03 eV, ΔE = 1.87 ± 0.03 eV